Isomers, calculated energies in kcal/mol (electronic energies, gas phase; best shapes found)

| isomer | energy |
|---|---|
| C=CC(=O)O[SiH2]Cl | 0 |
| O=C1O[SiH2]CC1Cl | 21 ± 1 |
| O=C1CC(Cl)[SiH2]O1 | 21 ± 1 |
| OC1=C(Cl)C[SiH2]O1 | 38 ± 1 |
| O=C=C(Cl)C[SiH2]O | 50 ± 1 |
| Cl[C@@]12O[SiH2]C[C@@H]1O2 | 54 ± 1 |
| O=CC(Cl)C[SiH]=O | 55 ± 1 |

| isomer | energy |
|---|---|
| CS[C@@H]1CC(=O)[C@@H]1N | 0 |
| CSC1CC(O)=C1N | 11 ± 1 |
| CS[C@@H]1C[C@@]1(O)C=N | 12 ± 1 |
| CS[C@@H]1C=C(O)[C@@H]1N | 13 ± 1 |

| isomer | energy |
|---|---|
| C=N/C=C/C(=O)F | 0 |
| C=C/N=C\C(=O)F | 6 ± 1 |
| CC1=NC1C(=O)F | 11 ± 1 |
| O=C(F)[C@@H]1[C@H]2CN21 | 29 ± 1 |

| isomer | energy |
|---|---|
| C=CSC(C)/C=N/O | 0 |
| C[C@@H]1S[C@H](C)[C@H]1N=O | 8 ± 1 |
| C=C[C@@H](N=O)[C@H](C)S | 15 ± 1 |
| CC1=[S+][C@@H](C)[C@@H]1N[O-] | 36 ± 2 |
| CC1[SH+]C(C)C1=N[O-] | 59 ± 1 |

| isomer | energy |
|---|---|
| C#CC(=N)/C(C)=C/C | 0 |
| C#C/C(N)=C(\C)C=C | 2 ± 1 |
| C=C1N=C1/C(C)=C/C | 13 ± 1 |
| C=CC1(C)C(=C)C1=N | 21 ± 1 |

| isomer | energy |
|---|---|
| C=C1S[C@@H](CC)[C@H](C)[C@]1(C)F | 0 |
| C/C=C\[C@H](C)[C@](C)(F)C(C)=S | 17 ± 1 |
| C/C=C/[C@H](C)[C@](C)(F)C(C)=S | 18 ± 1 |

| isomer | energy |
|---|---|
| N#C/C=C(O)/C=C(\[O-])CCl | 0 |
| N#CCC(=O)/C=C(\[O-])CCl | 1 ± 1 |
| N#C/C=C(\[O-])CC(=O)CCl | 6 ± 1 |
| N#CCC(=O)C/C([O-])=C/Cl | 18 ± 1 |
| N#CCC(=O)C/C([O-])=C\Cl | 19 ± 1 |
| C=C([O-])C(C#N)C(=O)CCl | 22 ± 1 |
| N=C=CC(=O)/C=C(\[O-])CCl | 30 ± 1 |

| isomer | energy |
|---|---|
| CC(N)(C=N)C=O | 0 |
| N/C=C(/N)CC=O | 1 ± 1 |
| N=C[C@@]1(N)C[C@H]1O | 15 ± 1 |
| N[C@H]1N[C@@]12C[C@H]2O | 41 ± 1 |

| isomer | energy |
|---|---|
| C[C@@]12CCC[C@@H]1C[SiH2]O2 | 0 |
| C[C@H]1[C@@H]2CC[C@@]1(C)O[SiH2]2 | 6 ± 1 |
| C[C@@]1(O)CC[C@@H]2[SiH2]C[C@@H]21 | 42 ± 1 |
| CC[C@@H]1[SiH2]C[C@@H]1C(C)=O | 46 ± 1 |
| CC(=O)CCC1CC[SiH2]1 | 47 ± 1 |

| isomer | energy |
|---|---|
| CCC(=O)CC(C)O | 0 |
| C=CCC(O)(O)CC | 9 ± 1 |
| CC[C@@]1(O)C[C@@H](C)O1 | 15 ± 1 |